Addition, calculated barrier and reaction energy (gas phase, electronic energies; relative to separate molecules; closed-shell steps only; from a machine-learned potential)

barrier, reaction energy in kJ/mol
S=C1CBNC1.S=CNS → SNCSSC1=CBNC1: 102 ± 3, -70 ± 3
C/C(F)=C/N.C[C@@H]1[C@H](C)N1C → C[C@@H]1[C@H](C)N1C[C@@](C)(F)[CH-][NH3+]: 319 ± 3, 130 ± 3
C/C(O)=C/N.O=C(S)CCS → C/C(=C/N)OC(O)(S)CCS: 166 ± 3, 9 ± 3
N#COP1CS1.O=C=C=CCCl → O=C=C(/C=C/Cl)/N=C/OP1CS1: 174 ± 4, -135 ± 4
CS(=O)(=O)Cl.[CH2-][S+](C)C → [CH2-][S+](C)CS(C)(=O)(O)Cl: 316 ± 3, 190 ± 3
C/C=C(\F)C#N.COC([SiH3])Cl → CO[C@@H](Cl)[SiH2][C@@H](C)C(F)=C=N: 246 ± 3, 4 ± 3
C/C=C/C=N/C.N/N=C(/O)CCl → C/C=C/C(NC)N/N=C(/O)CCl: 221 ± 4, -42 ± 4
CNC(=O)C=O.O=C=C1CNS1 → CN(C(=O)C=O)C(=O)C1CNS1: 191 ± 4, -143 ± 4
C/N=N\C.CC1=CCNN1 → CNN(C)C1CNN=C1C: 82 ± 3, -125 ± 3
C1C2=C1S2.C=NC(F)Cl → F/C(Cl)=N\C[C@@]12C[C@@H]1S2: 13 ± 3, -377 ± 3
C=CN(C)C=O.CC=C(Cl)Cl → C=CN(C)C(O)C(Cl)(Cl)C=C: 174 ± 3, 25 ± 3
C=CN(C)CC.OC(CF)CF → CCN(C)CCOC(CF)CF: 291 ± 4, -24 ± 4
CP(O)CO.N=CNC#CO → CP(O)COC(N)NC#CO: 131 ± 3, -47 ± 3
CC#CC(C)O.OCC1NC1=S → C/C(=C\[C@@H](C)O)N1C(=S)[C@H]1CO: 228 ± 4, -151 ± 4
CC1=CB1.CC1=NCC1O → C[C@@H]1B[C@H]1[C@]1(C)N=C[C@H]1O: 170 ± 3, -10 ± 3
CNCBr.O=NC1=CCS1 → CN[C@@H](Br)[C@@H]1CS/C1=N/O: 169 ± 9, -187 ± 3